Isomers, calculated energies in kcal/mol (gas phase, no zero-point energy; best shapes found; machine-learned potential, ±0.6 kcal/mol)

| isomer | energy |
|---|---|
| C[C@H]1C[C@@H](O)[C]N1C | 0.0 |
| CC(C)[N+](C)=C=C[O-] | 9.7 |
| CC(C)N(C)C#CO | 19.2 |

| isomer | energy |
|---|---|
| C[C@H]1C[C@@]1(C)C(=O)F | 0.0 |
| CC(=C=O)CC(C)F | 13.9 |
| C/C=C\C(C)=C(/O)F | 16.6 |
| CC(=C=O)C(C)CF | 17.4 |
| C=CC/C(C)=C(\O)F | 20.5 |
| C=CC/C(C)=C(/O)F | 21.9 |
| C[C@H]1C[C@]2(C)O[C@]12F | 35.3 |

| isomer | energy |
|---|---|
| C=CC(CC)(CCO)N=C | 0.0 |
| CN1OCCC12CCCC2 | 7.4 |
| C=CC1(CC)CCON1C | 24.1 |
| C=[C-]C1(CC)CCO[NH+]1C | 88.6 |

| isomer | energy |
|---|---|
| CC[C@H](C)[C@@]1(Cl)C=NCC1 | 0.0 |
| [C-]#[N+]CC[C@@H](Cl)[C@@H](C)CC | 15.7 |
| CC[C@H](C)[C@@]1(Cl)[C]NCC1 | 31.8 |